Computed activation energies (gas phase, no zero-point energy)

C[C:1]#C[O:2]/[N:3]=C1/CCO1 → C[C:1](=C=[O:2])/[N:3]=C1/CCO1 ([1,3] shift of a group): broken O2–N3; formed C1–N3; barrier 20.1 ± 2.1 kcal/mol

CC#CO/N=[C:1]1/[CH2:2][CH2:3][O:4]1 → CC#CON=[C:1]=[O:4].[CH2:2]=[CH2:3] (retro-[2+2] cycloaddition): broken C1–C2, C3–O4; barrier 55.4 ± 0.6 kcal/mol